Calculated reactions, lowest barriers found (gas phase, no zero-point energy; relative to the pair in contact; products in contact; machine-learned potential, ±0.7 kcal/mol)

{"reactant": "COC(=O)CCN.[CH2-]C#N", "reactions_kcal_mol": [{"product": "COC([O-])(CC#N)CCN", "reaction_energy": -6.8, "barrier": 4.7, "type": "addition"}, {"product": "CC#N.CO/C([O-])=C/CN", "reaction_energy": -4.2, "barrier": 10.4, "type": "hydrogen transfer between molecules"}, {"product": "CC#N.[CH2-]OC(=O)CCN", "reaction_energy": 23.8, "barrier": 26.6, "type": "hydrogen transfer between molecules"}]}